Lowest calculated barriers found (gas phase, electronic energies; relative to separate molecules; products apart, ions in contact)

**O=[O+][O-].Sc1ccccn1**
→ O=[S+]c1ccccn1.[O-]O: barrier 12.2 ± 2.0 kcal/mol   energy change -49.8 ± 2.5 kcal/mol
→ SC1=C[C@H]2OOO[C@H]2C=N1: barrier 13.4 ± 2.0 kcal/mol   energy change -19.7 ± 2.1 kcal/mol  ([3+2] cycloaddition)
→ O=C1C=CC=NC1=[SH+].[O-]O: barrier 15.5 ± 2.7 kcal/mol   energy change -38.3 ± 2.6 kcal/mol


**O=COO.c1ccc(C2CCC2)nc1**
→ C1=C[C@H]2O[C@H]2N=C1C1CCC1.O=CO: barrier 26.8 ± 1.0 kcal/mol   energy change -23.0 ± 1.0 kcal/mol


**N#CCc1ccccn1.Oc1ccccc1**
→ N=C(Cc1ccccn1)C1C=CC=CC1=O: barrier 31.1 ± 1.1 kcal/mol   energy change 11.7 ± 1.1 kcal/mol  (addition)
→ N=C(Cc1ccccn1)Oc1ccccc1: barrier 53.8 ± 1.1 kcal/mol   energy change -5.9 ± 1.1 kcal/mol  (addition)


**C=P.FC(F)(F)Oc1ccccn1**
→ FC(F)(F)O[C@]12C=C[C@H](C=N1)PC2: barrier 15.8 ± 1.0 kcal/mol   energy change -12.6 ± 1.0 kcal/mol  ([4+2] cycloaddition)
→ FC(F)(F)O[C@]12C=C[C@H](C=N1)CP2: barrier 19.2 ± 1.0 kcal/mol   energy change -7.2 ± 0.9 kcal/mol  ([4+2] cycloaddition)
→ FC(F)(F)OC1=CC2C=CN1PC2: barrier 28.9 ± 1.0 kcal/mol   energy change 1.9 ± 1.0 kcal/mol  ([4+2] cycloaddition)
→ C=PC1C=CCN=C1OC(F)(F)F: barrier 41.6 ± 1.0 kcal/mol   energy change 1.9 ± 0.9 kcal/mol  (addition)
→ C=PC1C=CCC(OC(F)(F)F)=N1: barrier 43.2 ± 0.9 kcal/mol   energy change 2.1 ± 0.9 kcal/mol  (addition)


**C=P.c1ccc(C2CC2)nc1**
→ C1=C[C@H]2CP[C@@H]1N=C2C1CC1: barrier 16.4 ± 0.8 kcal/mol   energy change -12.7 ± 0.8 kcal/mol  ([4+2] cycloaddition)
→ C1=C[C@]2(C3CC3)N=C[C@H]1CP2: barrier 18.2 ± 0.8 kcal/mol   energy change -9.5 ± 0.8 kcal/mol  ([4+2] cycloaddition)
→ C1=CN2PCC1C=C2C1CC1: barrier 29.3 ± 0.9 kcal/mol   energy change 1.1 ± 0.8 kcal/mol  ([4+2] cycloaddition)
→ C=PC1(C2CC2)CC=CC=N1: barrier 54.4 ± 0.9 kcal/mol   energy change 9.0 ± 0.8 kcal/mol  (addition)


**C=P.c1ccncc1**
→ C1=C[C@H]2CP[C@@H]1C=N2: barrier 14.8 ± 0.6 kcal/mol   energy change -13.7 ± 0.6 kcal/mol  ([4+2] cycloaddition)
→ C1=C[C@H]2N=C[C@@H]1CP2: barrier 16.3 ± 0.6 kcal/mol   energy change -11.8 ± 0.6 kcal/mol  ([4+2] cycloaddition)
→ C1=CN2C=CC1CP2: barrier 28.1 ± 0.6 kcal/mol   energy change -0.2 ± 0.6 kcal/mol  ([4+2] cycloaddition)


**C=P.FC(F)(F)c1ccccn1**
→ FC(F)(F)[C@]12C=C[C@H](C=N1)PC2: barrier 14.1 ± 0.9 kcal/mol   energy change -16.9 ± 0.9 kcal/mol  ([4+2] cycloaddition)
→ FC(F)(F)C1=N[C@H]2C=C[C@@H]1PC2: barrier 14.9 ± 0.9 kcal/mol   energy change -14.4 ± 0.8 kcal/mol  ([4+2] cycloaddition)
→ FC(F)(F)C1=N[C@H]2C=C[C@@H]1CP2: barrier 15.5 ± 0.9 kcal/mol   energy change -13.0 ± 0.8 kcal/mol  ([4+2] cycloaddition)
→ FC(F)(F)[C@]12C=C[C@H](C=N1)CP2: barrier 15.7 ± 0.9 kcal/mol   energy change -13.4 ± 0.8 kcal/mol  ([4+2] cycloaddition)
→ FC(F)(F)C1=CC2C=CN1PC2: barrier 27.1 ± 0.9 kcal/mol   energy change -2.6 ± 0.9 kcal/mol  ([4+2] cycloaddition)
→ FC(F)(F)C1=CC2C=CN1CP2: barrier 27.1 ± 0.9 kcal/mol   energy change 4.8 ± 0.9 kcal/mol  ([4+2] cycloaddition)
→ C=PC1(C(F)(F)F)C=CCC=N1: barrier 42.6 ± 0.9 kcal/mol   energy change 5.5 ± 0.8 kcal/mol  (addition)
→ C=PC1C=CCC(C(F)(F)F)=N1: barrier 42.8 ± 0.9 kcal/mol   energy change 5.3 ± 0.8 kcal/mol  (addition)


**C=P.c1ccc(-c2ccncc2)nc1**
→ C1=C[C@H]2CP[C@@H]1N=C2c1ccncc1: barrier 14.6 ± 1.0 kcal/mol   energy change -13.4 ± 1.0 kcal/mol  ([4+2] cycloaddition)
→ C1=CN2PCC1C=C2c1ccncc1: barrier 26.4 ± 1.0 kcal/mol   energy change -2.4 ± 1.0 kcal/mol  ([4+2] cycloaddition)
→ C=PC1C=CCN=C1c1ccncc1: barrier 39.6 ± 1.0 kcal/mol   energy change 4.5 ± 1.0 kcal/mol  (addition)
→ C=P[C@H]1C=C[C@H](c2ccncc2)N=C1: barrier 41.4 ± 1.0 kcal/mol   energy change 9.8 ± 1.0 kcal/mol  (addition)